Calculated reactions, lowest barriers found (electronic energies, gas phase; relative to separate molecules)

reaction, barrier, reaction energy (kJ/mol)
O=C1C=C(CCl)C(=O)O1.S -> O=C1OC(O)(S)C=C1CCl | 157 ± 3 | -3 ± 3
O=C1C=C(CCl)C(=O)O1.S -> O=C(O)/C=C(/CCl)C(=O)S | 188 ± 3 | -8 ± 3
O=C1C=C(CCl)C(=O)O1.S -> O=C(S)/C=C(/CCl)C(=O)O | 189 ± 3 | -7 ± 3
O=C1C=C(CCl)C(=O)O1.S -> O=C1CC(S)(CCl)C(=O)O1 | 207 ± 9 | -66 ± 3
O=C1C=C(CCl)C(=O)O1.S -> O=C1OC(=O)[C@H](CCl)[C@H]1S | 216 ± 3 | -68 ± 3
BO.CN(C)C1=CC(=O)OC1=O -> CN(C)[C@H]1C(=O)OC(=O)[C@@H]1BO | 68 ± 4 | -92 ± 4
BO.CN(C)C1=CC(=O)OC1=O -> CN(C)C1(BO)CC(=O)OC1=O | 126 ± 4 | -86 ± 4
BO.CN(C)C1=CC(=O)OC1=O -> BOC1(O)OC(=O)C=C1N(C)C | 168 ± 4 | -3 ± 4
BO.CN(C)C1=CC(=O)OC1=O -> CN(C)/C(C=O)=C/C(=O)OBO | 213 ± 4 | -135 ± 4
BO.CN(C)C1=CC(=O)OC1=O -> CN(C)C1=C(OBO)OC(=O)C1 | 251 ± 4 | -117 ± 4